Easiest reactions found, calculated (gas phase, no zero-point energy; products apart, ions in contact; closed-shell steps only; from a machine-learned potential)

**C/C(O)=C(/C)C(F)NO**

| product | barrier (kcal/mol) | reaction energy (kcal/mol) | kind |
|---|---|---|---|
| C/C(O)=C(C)\C=N/O.F | 39 ± 1 | 3 ± 1 | loss of hydrogen fluoride |
| C/C(O)=C(/C)C(=N)F.O | 65 ± 1 | -34 ± 1 | loss of water |

**CC1=C(CO)CCC1(F)N=S**

| product | barrier (kcal/mol) | reaction energy (kcal/mol) | kind |
|---|---|---|---|
| C[C@@]12C(CO)=CC[C@]1(F)N2S | 27 ± 2 | 3 ± 2 |  |
| CC1=C(CO)CC=C1N=S.F | 59 ± 2 | 11 ± 2 | loss of hydrogen fluoride |
| C=C1CCC(F)(N=S)C1=C.O | 72 ± 2 | 15 ± 2 | loss of water |

**CN1O[C@@H]2CC(=O)[C@H]1C2**

| product | barrier (kcal/mol) | reaction energy (kcal/mol) | kind |
|---|---|---|---|
| C=NOC1CC=C(O)C1 | 52 ± 1 | 7 ± 1 |  |
| C=N[C@@H]1C[C@H](O)CC1=O | 53 ± 1 | -33 ± 1 |  |
| CN(O)C1CC=CC1=O | 58 ± 1 | -1 ± 1 |  |
| C/[N+]([O-])=C/C/C=C\C=O | 73 ± 1 | 17 ± 1 |  |
| C=C(O)CC(=O)/C=N/C | 74 ± 1 | -22 ± 1 |  |
| CN1O[C@@H]2C=C(O)[C@H]1C2 | 80 ± 1 | 18 ± 1 | [1,3] hydrogen shift |
| CN1OC2CC(O)=C1C2 | 82 ± 1 | 59 ± 1 | [1,3] hydrogen shift |

**COC(=O)c1ccc(C(=O)O)[nH]1**

| product | barrier (kcal/mol) | reaction energy (kcal/mol) | kind |
|---|---|---|---|
| COC(=O)C1C=CC(C(=O)O)=N1 | 59 ± 1 | 30 ± 1 | [1,5] hydrogen shift |
| COC(=O)c1ccc[nH]1.O=C=O | 69 ± 1 | -1 ± 1 | loss of carbon dioxide |

**COC(=O)C(Cl)C[S-]**

| product | barrier (kcal/mol) | reaction energy (kcal/mol) | kind |
|---|---|---|---|
| COC(=O)C1CS1.[Cl-] | 3 ± 1 | -9 ± 1 | loss of chloride |
| CO/C([O-])=C(\Cl)CS | 37 ± 1 | 17 ± 1 | [1,3] hydrogen shift |
| CO/C([O-])=C(/Cl)CS | 38 ± 1 | 17 ± 1 | [1,3] hydrogen shift |
| COC(=O)SC[CH-]Cl | 49 ± 1 | 47 ± 1 | [1,3] shift of a group |
| CSCC(Cl)C(=O)[O-] | 60 ± 1 | -16 ± 1 | [1,5] shift of a group |

**CC1CCC(F)=N1**

| product | barrier (kcal/mol) | reaction energy (kcal/mol) | kind |
|---|---|---|---|
| C.FC1=CCC=N1 | 82 ± 1 | 25 ± 1 | loss of methane |
| C[C@@H]1C[C@@H]2[C@H](F)N12 | 88 ± 2 | 48 ± 1 |  |
| F[C@@H]1CC[C@H]2CN21 | 88 ± 2 | 22 ± 1 |  |
| C[C@@H]1C[C@H]2[C@H](F)N12 | 89 ± 2 | 46 ± 1 |  |
| C/C=N/C(F)=C\C | 96 ± 1 | 18 ± 1 |  |
| C=CC(F)/N=C/C | 97 ± 1 | 24 ± 1 |  |
| C/C=N\C(F)=C/C | 99 ± 1 | 23 ± 1 |  |
| C/C=C/CC(=N)F | 101 ± 1 | 12 ± 1 |  |

**S=C1OCC2C=C12**

| product | barrier (kcal/mol) | reaction energy (kcal/mol) | kind |
|---|---|---|---|
| C=C/C=C1/SC1=O | 25 ± 1 | -38 ± 1 |  |
| C=O.S=C=C1C=C1 | 53 ± 1 | 36 ± 1 | retro-[4+2] cycloaddition |
| C=C1C=COC1=S | 53 ± 1 | -58 ± 1 |  |
| C1OC2=C3[C@@H](S2)[C@@H]13 | 59 ± 1 | 36 ± 1 | ring closure (ring of 4) |

**OC1=C(C2CS2)CCN1**

| product | barrier (kcal/mol) | reaction energy (kcal/mol) | kind |
|---|---|---|---|
| O=C1NCC/C1=C/CS | 6 ± 1 | -21 ± 1 |  |
| C=C(S)C1=C(O)NCC1 | 56 ± 2 | -3 ± 1 |  |
| O[C@@H]1N2CC[C@]12[C@@H]1CS1 | 78 ± 1 | 39 ± 1 |  |